[R]C[SiH3] (loss of hydrogen): computed barriers for 15 substituents R (electronic energies, gas phase; closed-shell steps only; lowest routes found; machine-learned potential)

R = mercapto: [SiH3]CS → [H][H].[SiH2]=CS

barrier, kcal/mol
FC(F)(F)OC[SiH3] → FC(F)(F)OC=[SiH2].[H][H]: 90.5 ± 0.5
C[Si](C)(C)C[SiH3] → C[Si](C)(C)C=[SiH2].[H][H]: 87.2 ± 0.5
CCC[SiH3] → CCC=[SiH2].[H][H]: 95.3 ± 0.3
N#CCC[SiH3] → N#CCC=[SiH2].[H][H]: 93.9 ± 0.4
FCC[SiH3] → FCC=[SiH2].[H][H]: 91.7 ± 0.3
C#CC[SiH3] → C#CC=[SiH2].[H][H]: 87.1 ± 0.3
COCC[SiH3] → COCC=[SiH2].[H][H]: 93.9 ± 0.3
NC[SiH3] → NC=[SiH2].[H][H]: 81.7 ± 0.2
[SiH3]CCCl → [H][H].[SiH2]=CCCl: 91.7 ± 0.3
NCC[SiH3] → NCC=[SiH2].[H][H]: 94.6 ± 0.3
FC(F)C[SiH3] → FC(F)C=[SiH2].[H][H]: 89.4 ± 0.4
[SiH3]CS → [H][H].[SiH2]=CS: 89.1 ± 0.2
CC[SiH3] → CC=[SiH2].[H][H]: 95.7 ± 0.2
[SiH3]CC1CC1 → [H][H].[SiH2]=CC1CC1: 93.5 ± 0.3
C[SiH3] → C=[SiH2].[H][H]: 94.8 ± 0.3